Isomers by computed energy, kJ/mol (gas phase, electronic energies; best shapes found)

| isomer | energy |
|---|---|
| O=C=CCOB(O)O | 0 |
| O=C1OCC1B(O)O | 20 ± 2 |
| O=C=C(CO)B(O)O | 49 ± 2 |
| OB(O)OC1=CCO1 | 60 ± 2 |
| OB(O)C1=C(O)OC1 | 123 ± 2 |
| OB1O[C@@]2(O)OC[C@@H]12 | 173 ± 2 |

| isomer | energy |
|---|---|
| CC(C)(Br)/N=C/CO | 0 |
| C/C=[N+](\[O-])C(C)(C)Br | 145 ± 2 |
| C=CN(O)C(C)(C)Br | 151 ± 2 |

| isomer | energy |
|---|---|
| C=C1CNN(CN)C(C)=C1Cl | 0 |
| CC12CC(=C1Cl)CNN2CN | 248 ± 3 |
| C=C1[CH-]N[NH+](CN)C(C)=C1Cl | 311 ± 3 |

| isomer | energy |
|---|---|
| CB(F)C(C)(C)O | 0 |
| CC(C)(O)BCF | 256 ± 2 |
| CC(=[OH+])C[BH2-]CF | 314 ± 2 |

| isomer | energy |
|---|---|
| Cc1scc(Cl)c1C | 0 |
| C=C=C(C)/C(Cl)=C\S | 215 ± 2 |
| CC1=C(C)C(Cl)[C]S1 | 252 ± 2 |

| isomer | energy |
|---|---|
| C/C=C/C(=N)CC | 0 |
| CCC1=CC(C)N1 | 81 ± 2 |
| C/C=C1/[CH-]C(C)[NH2+]1 | 288 ± 2 |

| isomer | energy |
|---|---|
| C=CN=C=C=CF | 0 |
| C=C=NC=C=CF | 26 ± 2 |
| C=C1NC1=C=CF | 110 ± 2 |
| C#CC1=C(CF)N1 | 183 ± 2 |
| C=[C-][NH+]=C=C=CF | 237 ± 2 |

| isomer | energy |
|---|---|
| F[C@@H]1CC[C@@H]2CSC=C21 | 0 |
| C=C1CC[C@@H](F)[C@H]1C=S | 63 ± 3 |
| FC1CCC2=C1[CH-][SH+]C2 | 220 ± 3 |

| isomer | energy |
|---|---|
| CC(=O)C1COC1=O | 0 |
| C/C(O)=C1\COC1=O | 26 ± 1 |
| C/C(O)=C1/COC1=O | 35 ± 1 |
| CC(=O)C(=C=O)CO | 45 ± 1 |
| C=C(O)C1COC1=O | 49 ± 1 |
| CC(=O)C1=C(O)OC1 | 103 ± 1 |

| isomer | energy |
|---|---|
| N=N/C=N/OC(=O)C1=CC1 | 0 |
| NN=C=NOC(=O)C1=CC1 | 37 ± 3 |
| NN=C=NOC(O)=C1C=C1 | 166 ± 3 |